Calculated reactions, lowest barriers found (electronic energies, gas phase; reactants and products apart; from a machine-learned potential, ±4 kJ/mol)

{
  "reactant": "C/N=C1\\CC1=S.CC1C=C1C#N",
  "reactions_kj_mol": [
    {
      "product": "C=N[C@@]1([C@]2(C#N)C[C@H]2C)CC1=S",
      "reaction_energy": -258,
      "barrier": 68,
      "type": "addition"
    },
    {
      "product": "CC1C=C1C1=NSC2=C(C2)N1C",
      "reaction_energy": -32,
      "barrier": 111,
      "type": "[4+2] cycloaddition"
    }
  ]
}


{
  "reactant": "C/C=N/C(=O)F.C=CC(N)(N)N",
  "reactions_kj_mol": [
    {
      "product": "CC(/C=C/C(N)(N)N)/N=C(\\O)F",
      "reaction_energy": -35,
      "barrier": 149,
      "type": "addition"
    },
    {
      "product": "C=C(C(C)/N=C(\\O)F)C(N)(N)N",
      "reaction_energy": -60,
      "barrier": 160,
      "type": "addition"
    },
    {
      "product": "C/C(=N\\C(=O)F)C(C)C(N)(N)N",
      "reaction_energy": -128,
      "barrier": 175,
      "type": "addition"
    },
    {
      "product": "C=C(C(C)NC(=O)F)C(N)(N)N",
      "reaction_energy": -128,
      "barrier": 329,
      "type": "addition"
    }
  ]
}


{
  "reactant": "CCN(C)C/N=C(\\C)NC",
  "reactions_kj_mol": [
    {
      "product": "C/C=N/C.C=NC(C)NC",
      "reaction_energy": 115,
      "barrier": 227
    },
    {
      "product": "CNC1(C)CCN(C)CN1",
      "reaction_energy": -20,
      "barrier": 342
    },
    {
      "product": "C.CCN(C)CN=C=NC",
      "reaction_energy": 88,
      "barrier": 402,
      "type": "loss of methane"
    }
  ]
}